[1,3] hydrogen shift: 10 computed examples (gas phase, electronic energies; closed-shell steps only)

(reaction energy, barrier; eV)
O=C1NCC/C1=C/O | O/C=C1/CCN=C1O | +0.70 ± 0.02 | 2.38 ± 0.02
CCC(C)(C)C(C)N=S | CCC(C)(C)/C(C)=N/S | -0.90 ± 0.09 | 2.43 ± 0.09
O=CCC1CCO1 | O/C=C\C1CCO1 | +0.38 ± 0.01 | 3.01 ± 0.01
C/N=C/NOC | CN/C=N/OC | -0.33 ± 0.02 | 1.87 ± 0.02
CO[C@](N)(S)[C@@]1(N)CN1 | CO[C@]([NH3+])([S-])[C@@]1(N)CN1 | +0.51 ± 0.03 | 1.31 ± 0.03
O=C1CCPCC1 | OC1=CCPCC1 | +0.47 ± 0.02 | 3.04 ± 0.02
CN([SiH2]O)C(=O)Cl | C[NH+]([SiH2][O-])C(=O)Cl | +1.99 ± 0.02 | 2.47 ± 0.02
CCC(=N)[C@H]1O[C@@H]1C | CC/C(N)=C1\OC1C | +0.67 ± 0.02 | 2.99 ± 0.03
CC1=C(N)CCP1 | CC1=PCCC1N | +0.20 ± 0.02 | 3.81 ± 0.09
CC(=C=CO)CCN | C/C(=C/C=O)CCN | -0.99 ± 0.02 | 2.15 ± 0.02